[1,3] shift of a group, calculated reaction energy and barrier (gas phase, electronic energies; closed-shell steps only; from a machine-learned potential)

reaction energy, barrier in kcal/mol
- N=CCC(F)F → C=CNC(F)F: 2.2 ± 0.4, 95.5 ± 0.4
- C#C/C=C\C(Cl)Cl → C#CC(Cl)/C=C\Cl: 4.1 ± 0.5, 55.8 ± 2.1
- CC(=N)[Si](C)(C)C → CNC(C)=[Si](C)C: 41.9 ± 0.5, 105.5 ± 0.5
- C#CCC(=N)CC(F)F → C=C=CC(=N)CC(F)F: -4.2 ± 0.6, 79.6 ± 0.7
- CC(C)C#CC(C)(S)Cl → CC(Cl)=C=C(S)C(C)C: -5.0 ± 0.6, 57.5 ± 2.1
- C=C=C1C(C)=CN1C → C=C(C)C1=NC=C1C: -2.8 ± 0.6, 74.9 ± 2.1